Calculated relative energies of isomers, kJ/mol (gas phase, electronic energies; best shapes found; machine-learned potential, ±2 kJ/mol)

| isomer | energy |
|---|---|
| CSCOCC=C=N | 0 |
| C=C=C(N)OCSC | 30 |
| CSCOCC#CN | 48 |

| isomer | energy |
|---|---|
| O=C(CP)NOCCl | 0 |
| O/C(CP)=N/OCCl | 5 |
| OC1(NOCCl)CP1 | 85 |

| isomer | energy |
|---|---|
| N=CC(O)=C=CBr | 0 |
| N/C=C(/O)C#CBr | 36 |
| OC1=C[NH2+]C(Br)=[C-]1 | 141 |

| isomer | energy |
|---|---|
| CCC(C=O)C(C)C | 0 |
| CC(C)CCCC=O | 2 |
| CC(C)[C@H]1CC[C@H]1O | 55 |